[1,3] hydrogen shift: 6 computed examples (gas phase, electronic energies; closed-shell steps only; ±3 kJ/mol)

(barrier, reaction energy; kJ/mol)
CC/C=C(/CF)C(=O)S → CC/C=C(/CF)C(O)=S: 123, 3
CCCC(F)C(C)=C=CNC → CCCC(F)/C(C)=C/C=N/C: 205, -80
CC(=O)C/C=C\C(=O)OCS(C)=O → CC(=O)C/C=C\C(=O)O[CH-][S+](C)O: 213, 116
C=C(N)C(C)(C)C(=S)OC → COC(=S)C(C)(C)C(C)=N: 263, -18
COC(=O)/C=C/NC(C)=O → COC(=O)C/C=N/C(C)=O: 297, 45
CC1CNC(C=N)=N1 → CC1C[NH2+]C(=C=N)[N-]1: 354, 307